Easiest reactions found, calculated (electronic energies, gas phase; products apart; closed-shell steps only)

reaction, reaction energy, barrier (kJ/mol)
C/C=N/CC(=N)C=O >> CC1N=C(C=O)CN1  -42 ± 2  228 ± 2
C/C=N/CC(=N)C=O >> C/C=N/C[C]N.[C-]#[O+]  148 ± 2  260 ± 3
C/C=N/CC(=N)C=O >> C[C@H]1N=C[C@@H](C=O)N1  -33 ± 2  275 ± 2
C/C=N/CC(=N)C=O >> C=CNCC(=N)C=O  27 ± 2  289 ± 2
CCN1CCSC1C >> C=CSCCNCC  76 ± 2  295 ± 2
CCN1CCSC1C >> C=C.CC1NCCS1  87 ± 2  300 ± 2
CCN1CCSC1C >> CC[NH+]1C[CH-]SC1C  276 ± 2  308 ± 2
CCN1CCSC1C >> C=CN(CC)C(C)S  62 ± 2  333 ± 9
CCN1CCSC1C >> C/C=N/CCSCC  34 ± 2  362 ± 2
CC(C)(NS)OC=O >> CC(C)=NS.O=CO  45 ± 2  89 ± 2
CC(C)(NS)OC=O >> CC(C)(O)NS.[C-]#[O+]  46 ± 2  300 ± 2
C=C1[C@@H](C)C(=C)[C@@]1(S)CC >> C=C.C=C1C(S)=C(C)C1C  96 ± 3  244 ± 3
C=C1[C@@H](C)C(=C)[C@@]1(S)CC >> C=C1C(=S)C(=C)C1C.CC  63 ± 3  333 ± 3
C=C1[C@@H](C)C(=C)[C@@]1(S)CC >> CC[C@@]1(S)[C@]23CC[C@@]12[C@@H]3C  133 ± 3  355 ± 11
BCC1(O)CC1=C >> BCC(=C)C(=C)O  -110 ± 2  32 ± 2
BCC1(O)CC1=C >> [OH+]=C1C[BH-]2CC2C1  -67 ± 2  149 ± 2
CC(N)/C(S)=C(/O)S >> C[C@H](N)[C@@H](S)C(=O)S  -55 ± 2  154 ± 2
CC(N)/C(S)=C(/O)S >> CC(N)C(S)=C=S.O  80 ± 2  183 ± 2
CC(N)/C(S)=C(/O)S >> C[C@H](N)[C@@H]1S[C@@]1(O)S  -1 ± 2  209 ± 2
CC(N)/C(S)=C(/O)S >> C.N/C=C(\S)C(O)=S  -12 ± 2  223 ± 2
CC(N)/C(S)=C(/O)S >> CC(N)C(S)=C=O.S  75 ± 2  226 ± 2
CC(N)/C(S)=C(/O)S >> C[C@H](N)[C@H](S)C(O)=S  -51 ± 2  235 ± 2
CC(N)/C(S)=C(/O)S >> C.N/C=C(/S)C(O)=S  -15 ± 2  243 ± 2
CC(N)/C(S)=C(/O)S >> CC(N)C(=S)C(=O)S.[H][H]  86 ± 2  245 ± 2
CC1=CC(O)/C(=N/O)C1 >> CC1=C/C(=N\O)C=C1.O  36 ± 3  277 ± 3
CC1=CC(O)/C(=N/O)C1 >> C[C@H]1C/C(=N\O)[C@@H]2O[C@H]12  51 ± 3  320 ± 3
CC1=CC(O)/C(=N/O)C1 >> CC1=C[C@H](O)[C@H](N=O)C1  76 ± 3  344 ± 3
CC1=CC(O)/C(=N/O)C1 >> C/C(=C/C=O)CC#N.O  -88 ± 3  345 ± 9
CC1=CC(O)/C(=N/O)C1 >> C=C(C)C/C(C=O)=N\O  34 ± 3  373 ± 3
CC1=CC(O)/C(=N/O)C1 >> C=C1C[C@]2(NO)[C@@H](O)[C@H]12  207 ± 3  385 ± 3
CC1C=CN(N)S1 >> CC1C=C[N-][NH2+]S1  100 ± 2  182 ± 9
CC1C=CN(N)S1 >> C/C(S)=C/C=N/N  -32 ± 2  185 ± 2
CC1C=CN(N)S1 >> CC(=S)C/C=N/N  -23 ± 2  199 ± 2
C[C@H]1C[C@@H](N=O)[C@@H]1ON >> C[C@H](N)C[C@H](C=O)N=O  -193 ± 3  240 ± 9
C[C@H]1C[C@@H](N=O)[C@@H]1ON >> CC1=CC(N=O)C1.NO  87 ± 3  334 ± 3
[BH3-]/[NH+]=C/c1ccc(C#N)cc1 >> BNCc1ccc(C#N)cc1  -123 ± 3  109 ± 3
CC1=C[SiH2]C(N)S1 >> C/C([S-])=C/[SiH2]C=[NH2+]  115 ± 2  144 ± 2
CC1=C[SiH2]C(N)S1 >> CC(=S)C[SiH2]C=N  70 ± 2  177 ± 2
CC1=C[SiH2]C(N)S1 >> C/C(S)=C/[SiH2]C=N  84 ± 2  217 ± 2
CC1=C[SiH2]C(N)S1 >> CC1=C[Si@H]2N[C@H]2S1.[H][H]  138 ± 2  323 ± 2
CC1=C[SiH2]C(N)S1 >> CC#C[SiH2]C(N)S  107 ± 2  371 ± 2
C[C@H](Cl)[C@H]1CO[C@@](N)(S)C1 >> C[C@H](Cl)[C@H]1COC(=S)C1.N  19 ± 3  146 ± 3
C[C@H](Cl)[C@H]1CO[C@@](N)(S)C1 >> C[C@H](Cl)[C@@H](CO)CC(=N)S  21 ± 3  228 ± 3
C[C@H](Cl)[C@H]1CO[C@@](N)(S)C1 >> C/C=C1/COC(N)(S)C1.Cl  75 ± 3  231 ± 3
C[C@H](Cl)[C@H]1CO[C@@](N)(S)C1 >> C[C@H](Cl)[C@H](C)COC(N)=S  -37 ± 3  288 ± 3
C[C@H](Cl)[C@H]1CO[C@@](N)(S)C1 >> C=C(C[C@@](N)(O)S)[C@H](C)Cl  36 ± 3  359 ± 3